Lowest calculated barriers found (electronic energies, gas phase; relative to separate molecules; closed-shell steps only; from a machine-learned potential, ±0.8 kcal/mol)

**C#CCNC.CC(=O)C(=O)S**
- C=C(CNC)SC(=O)C(C)=O: activation energy 56 kcal/mol   reaction energy -37 kcal/mol
- CNC/C(=C/C(C)=O)C(=O)S: activation energy 57 kcal/mol   reaction energy -39 kcal/mol